[1,3] shift of a group, calculated (gas phase, no zero-point energy; closed-shell steps only)

reaction energy in kcal/mol
C=NC1C=C1ON | NOC1=CC=NC1 | -58.5 ± 0.5
C=NC1C=C1ON | NOC1=CCN=C1 | -58.2 ± 0.5
[SiH3]SC1=CCCO1 | [SiH3]C1CCOC1=S | 0.2 ± 0.5
COC#CC(F)(Cl)Br | COC(Br)=C=C(F)Cl | -7.4 ± 0.6
BrC1=N[C@H]2C[C@@H]1O2 | Br[C@@]12N=CC[C@@H]1O2 | -16.6 ± 0.5
C=C(C)N[SiH3] | CC(=N)C[SiH3] | 9.1 ± 0.3
O/C=C(\Cl)CSS | C=C(Cl)C(O)SS | 3.9 ± 0.5
CC/N=C/C[BH2-]OC1=[NH+]C(O)O1 | BO[C@]1(C/C=N/CC)N[C@H](O)O1 | -14.9 ± 0.8
C[C@]1(F)C(=O)[C@H]1[SiH3] | CC1(F)C=C1O[SiH3] | -7.3 ± 0.5
C=C=N[C@]1(Cl)C[C@H](C)O1 | C=C1N=C(Cl)CC(C)O1 | -32.9 ± 0.6
CC#CN(C)O | CN=C=C(C)O | -42.2 ± 0.4
CC1CP1NN | CC1C[NH2+]N[P-]1 | 30.9 ± 0.4
CSC1=COCS1 | CSC(=S)C1CO1 | 9.6 ± 0.5
CCOCC(C)C#CSC | CCOCC(C)C(C)=C=S | -13.8 ± 0.7
C=C(C)O/C(C)=C(/C)OC | CO/C(C)=C(/C)CC(C)=O | -20.9 ± 0.4